Calculated reaction path (gas phase, electronic energies; machine-learned potential, ±0.4 kcal/mol)

C[C@@H]1[C@H]2[C@H](S)[C@H]12 → C[C@H]1C[C@H]1C=S

14
reactant, positions in Å
C -1.6 -0.3 0.6
C -0.6 -0.7 -0.4
C 0.9 -0.9 -0.1
C 1.4 0.5 -0.1
S 1.1 1.5 1.4
C 0.4 0.1 -1.1
H -2.0 -1.1 1.2
H -2.5 0.1 0.1
H -1.2 0.5 1.3
H -1.0 -1.5 -1.0
H 1.4 -1.8 -0.4
H 2.4 0.6 -0.4
H 1.4 2.7 0.7
H 0.6 0.1 -2.2

14
transition state, 48.3 kcal/mol above the reactant
C -1.5 -0.1 0.8
C -0.6 -0.6 -0.3
C 0.8 -0.9 -0.1
C 1.6 0.3 0.1
S 1.3 1.7 1.2
C 0.4 0.4 -1.0
H -2.0 -1.0 1.3
H -2.3 0.5 0.3
H -1.0 0.5 1.5
H -1.1 -1.2 -1.0
H 1.3 -1.7 -0.7
H 2.6 0.2 -0.2
H 0.3 1.5 -0.1
H 0.6 0.3 -2.1

14
product, -24.5 kcal/mol relative to the reactant
C -1.4 -0.1 0.8
C -0.6 -0.5 -0.4
C 0.9 -0.4 -0.5
C 1.7 0.1 0.7
S 1.6 1.6 1.4
C 0.0 0.5 -1.3
H -1.4 -1.0 1.5
H -2.4 0.1 0.5
H -1.0 0.7 1.3
H -0.9 -1.4 -0.9
H 1.4 -1.2 -1.0
H 2.4 -0.6 1.0
H 0.0 1.5 -0.9
H 0.0 0.4 -2.4

Changing bonds at start, saddle and product (Å; atoms numbered as listed): C4-C6 1.49, 1.65, 2.60; S5-H13 1.34, 1.68, 2.81; C6-H13 3.31, 1.38, 1.08